Easiest reactions found, calculated (electronic energies, gas phase; products apart; closed-shell steps only; from a machine-learned potential)

reaction, reaction energy, barrier (kcal/mol)
C=C1N=C(C)CCO1 >> CC1=CCOC(C)=N1  -7.1 ± 0.6  61.3 ± 0.6
C=C1N=C(C)CCO1 >> C=C1CCOC(=C)N1  6.5 ± 0.6  67.6 ± 0.6
C=C1N=C(C)CCO1 >> C=C=NC(C)CC=O  19.0 ± 0.6  76.0 ± 0.6
C=C1N=C(C)CCO1 >> C=C1CCOC(C)=N1  -7.4 ± 0.6  81.1 ± 0.6
C/C=C/SC#C[SiH](CC)CO >> C/C=C/SC=C=[SiH]CC.C=O  42.0 ± 0.8  51.2 ± 0.8
C/C=C/SC#C[SiH](CC)CO >> C/C=C/SC#C[SiH](O)CCC  -40.0 ± 0.8  66.5 ± 0.8
C/C=C/SC#C[SiH](CC)CO >> C#C[SiH](CC)CO.C=CC=S  22.5 ± 0.8  73.6 ± 0.8
C/C=C/SC#C[SiH](CC)CO >> C/C=C/S/C=C1/OC[SiH]1CC  -0.5 ± 0.8  74.6 ± 0.8
CC1=C([BH2-]C23SSC2=[NH+]CB3N)OC1 >> C[C@H]1C[O+]=C1[BH2-][C@@]12SSC1=NCB2N  2.2 ± 1.0  24.6 ± 1.0
CC(=O)OCCCC=O >> CC1(O)OC=CCCO1  17.4 ± 0.4  43.8 ± 0.4
CC(=O)OCCCC=O >> C=CO.C=COC(C)=O  33.2 ± 0.4  66.3 ± 0.4
CC(=O)OCCCC=O >> CC(=O)OCC/C=C/O  8.4 ± 0.4  70.7 ± 0.4
CC(=O)OCCCC=O >> C=C(O)OCCCC=O  26.6 ± 0.4  74.2 ± 0.4
CC(=O)OCCCC=O >> C=CCOC(C)=O.C=O  33.1 ± 0.4  77.1 ± 0.4
CC(=O)OCCCC=O >> C=C=O.O=CCCCO  40.0 ± 0.4  78.8 ± 0.4
C/C=C(/CC)OC(=S)C(=O)Cl >> C/C=C1/OC(=S)[C@](O)(Cl)[C@@H]1C  -10.5 ± 0.8  47.1 ± 0.8
C/C=C(/CC)OC(=S)C(=O)Cl >> CCC(=O)C(C)OC(Cl)=C=S  23.8 ± 0.8  54.3 ± 0.8
C#CC(C#CC)CC >> C=C=C1C(=C)C1CC  10.9 ± 0.3  50.7 ± 0.3
C#CC(C#CC)CC >> C#CC=C=CC.C=C  25.7 ± 0.3  58.4 ± 0.3